Loss of acetone, calculated reaction energy and barrier (gas phase, electronic energies; products apart; closed-shell steps only; ±0.6 kcal/mol)

reaction energy, barrier in kcal/mol
- CC1=CC1(C)C(C)(C)O → CC(C)=O.CC1=CC1C: 13, 49
- C=C(C)OC(C)(C)C(=O)F → C=C(C)C(=O)F.CC(C)=O: 1, 41
- CC(C)(Cl)OC(=O)Cl → CC(C)=O.O=C(Cl)Cl: 17, 48
- C=C(C)OC(P)COC → CC(C)=O.CO/C=C/P: -3, 46
- CC1=CC1(C)C(C)(C)O → CC(C)=O.CC1=C(C)C1: 10, 44
- C=C(N=O)C(C)(C)OC → C=C=NOC.CC(C)=O: 9, 91
- C=C(C)OC(P)COC → CC(C)=O.COCC=P: 2, 38
- C=C(C)OC(=O)C(C)F → CC(C)=O.CC(F)=C=O: 35, 64
- C=CC(=C)CC(C)(C)O → C=CC(=C)C.CC(C)=O: 8, 86